Lowest calculated barriers found (gas phase, no zero-point energy; products apart; machine-learned potential, ±0.03 eV)

C[C@H]1CC(CS)=N[C@H]1O
  CC(C=O)CC(=N)CS   ΔE 0.35 eV, activation energy 2.21 eV
  CC1C=NC(CS)=C1.O   ΔE 0.68 eV, activation energy 2.75 eV
  C[C@H]1C/C(=C\S)N[C@H]1O   ΔE 0.15 eV, activation energy 2.91 eV
  CC(C)C(O)/N=C1/CS1   ΔE 1.00 eV, activation energy 3.36 eV
  CCC/C(CS)=N\C=O   ΔE 0.32 eV, activation energy 3.71 eV